Computed activation energies (gas phase, no zero-point energy; closed-shell steps only)

From CSCPSC
→ C=PSC.CS: barrier 52 ± 1 kcal/mol  (loss of methanethiol)
→ CS.CSC=P: barrier 65 ± 1 kcal/mol  (loss of methanethiol)
→ C.CSP1CS1: barrier 72 ± 1 kcal/mol  (loss of methane)

From CC(=O)OPC[N+](=O)[O-]
→ C=[N+]([O-])OPOC(C)=O: barrier 40 ± 1 kcal/mol  ([1,3] shift of a group)
→ CC(=O)OCPON=O: barrier 40 ± 1 kcal/mol
→ C=POC(C)=O.O=NO: barrier 42 ± 1 kcal/mol
→ CC(=O)O[PH](=O)CN=O: barrier 51 ± 2 kcal/mol  ([1,3] shift of a group)
→ CC(=O)OPCON=O: barrier 66 ± 1 kcal/mol  ([1,2] shift of a group)

From CS(=O)CPOC(F)(F)F
→ C=POC(F)(F)F.CSO: barrier 24 ± 1 kcal/mol
→ [CH2-][S+](C)OPOC(F)(F)F: barrier 37 ± 1 kcal/mol  ([1,3] shift of a group)
→ CSOP(C)OC(F)(F)F: barrier 42 ± 1 kcal/mol
→ C[S+](O)[CH-]POC(F)(F)F: barrier 42 ± 1 kcal/mol  ([1,3] hydrogen shift)
→ [CH2-][S+](O)CPOC(F)(F)F: barrier 50 ± 1 kcal/mol  ([1,3] hydrogen shift)
→ CS(=O)CPF.O=C(F)F: barrier 53 ± 1 kcal/mol

From CC(C)PCOC(F)(F)F
→ C=PC(C)C.OC(F)(F)F: barrier 59 ± 1 kcal/mol
→ CC(C)CPOC(F)(F)F: barrier 68 ± 1 kcal/mol
→ C.C/C=P\COC(F)(F)F: barrier 89 ± 2 kcal/mol  (loss of methane)
→ C.C/C=P/COC(F)(F)F: barrier 91 ± 2 kcal/mol  (loss of methane)

From FC(F)(F)CPS
→ FC(F)(F)CP=S.[H][H]: barrier 66 ± 1 kcal/mol  (loss of hydrogen)
→ FC(F)(F)C=P.S: barrier 68 ± 1 kcal/mol  (loss of hydrogen sulfide)
→ CC(F)(F)F.P=S: barrier 70 ± 1 kcal/mol
→ C=C(F)F.FPS: barrier 70 ± 1 kcal/mol
→ F.FC(F)=CPS: barrier 71 ± 1 kcal/mol  (loss of hydrogen fluoride)
→ FCC(F)(F)PS: barrier 97 ± 1 kcal/mol

From CPS(C)(=O)=O
→ CP=S(C)(=O)O: barrier 43 ± 1 kcal/mol  ([1,3] hydrogen shift)
→ C=S(=O)(O)PC: barrier 61 ± 1 kcal/mol  ([1,3] hydrogen shift)
→ C.C=P.O=S=O: barrier 67 ± 1 kcal/mol
→ C.CP=S(=O)=O: barrier 72 ± 2 kcal/mol  (loss of methane)
→ COS(C)(=O)=P: barrier 82 ± 1 kcal/mol  ([1,3] shift of a group)

From CSPCC1CCC1
→ C=CCCCPSC: barrier 59 ± 1 kcal/mol

From COc1ccc(CP)cc1
→ COC1=CCC2(C=C1)CP2: barrier 63 ± 2 kcal/mol

From COPCC=O
→ C=COPOC: barrier 44 ± 1 kcal/mol  ([1,3] shift of a group)
→ COP1CC1O: barrier 56 ± 2 kcal/mol
→ COP1CCO1: barrier 56 ± 1 kcal/mol
→ C=O.C=POC: barrier 58 ± 1 kcal/mol  (loss of formaldehyde)

From OCPCCF
→ C=PCCF.O: barrier 55 ± 1 kcal/mol  (loss of water)
→ C=CPCO.F: barrier 62 ± 1 kcal/mol  (loss of hydrogen fluoride)
→ C=C.OCPF: barrier 64 ± 1 kcal/mol  (loss of ethylene)
→ C=[PH](O)CCF: barrier 70 ± 1 kcal/mol  ([1,2] shift of a group)
→ C=O.FCCP: barrier 82 ± 1 kcal/mol  (loss of formaldehyde)
→ FCCP1CO1.[H][H]: barrier 86 ± 1 kcal/mol  (loss of hydrogen)
→ C=PCO.CF: barrier 88 ± 1 kcal/mol  (loss of fluoromethane)

From OCCPCOc1ccccc1
→ C=PCCO.Oc1ccccc1: barrier 57 ± 1 kcal/mol
→ O.c1ccc(OCP2CC2)cc1: barrier 70 ± 1 kcal/mol  (loss of water)
→ C=O.CPCOc1ccccc1: barrier 96 ± 1 kcal/mol  (loss of formaldehyde)
→ O=CPCCO.c1ccccc1: barrier 104 ± 1 kcal/mol

From COC(=O)CPS
→ CO.O=C1CPS1: barrier 47 ± 1 kcal/mol  (loss of methanol)
→ COC1(O)CP1S: barrier 47 ± 1 kcal/mol
→ C=C=O.COPS: barrier 61 ± 1 kcal/mol  (loss of ketene)
→ CO/C(O)=C/PS: barrier 67 ± 1 kcal/mol  ([1,3] hydrogen shift)
→ COP(S)CC=O: barrier 79 ± 1 kcal/mol
→ COC1CP(S)O1: barrier 83 ± 1 kcal/mol